Hydrogen shift, calculated (electronic energies, gas phase; closed-shell steps only; machine-learned potential, ±0.6 kcal/mol)

reaction energy, barrier in kcal/mol
CC1=CN(C)C(C)N1 → CC1=C[NH+](C)C(C)[N-]1: +28.7, 56.8
O=C1CSCCN1 → O=C1CS[CH-]C[NH2+]1: +85.2, 86.6
CCC1CN=CCN1 → CCC1C=N[CH-]C[NH2+]1: +54.8, 68.3
CN(N)C1=COC(C)(C)C1 → CN(N)C1=C[OH+]C(C)(C)[CH-]1: +70.8, 82.5
CN1CCNCC1=O → CN1[CH-]C[NH2+]CC1=O: +65.7, 71.5
CC1=C(CN=O)C(C)NCC1 → CC1=C(CN=O)C(C)[NH2+]C[CH-]1: +42.3, 64.2
CC(=O)[n+]1ccccc1CF → C/C(O)=[n+]1\cccc\c1=C\F: +25.7, 47.1
OB1C=CC(Br)S1 → O[BH-]1C=CC(Br)=[S+]1: +39.3, 85.9